Easiest reactions found, calculated (gas phase, electronic energies; relative to the pair in contact; products in contact)

From FC1CN1.[OH-]
→ F[C-]1CN1.O: ΔE 2.0 ± 0.3 kcal/mol; Ea = 4.0 ± 0.3 kcal/mol
→ FC1[CH-]N1.O: ΔE 6.4 ± 0.4 kcal/mol; Ea = 7.4 ± 0.4 kcal/mol
→ N=CCO.[F-]: ΔE -56.7 ± 0.4 kcal/mol; Ea = 12.1 ± 0.3 kcal/mol

---

From Nc1ccc(C2CN2)cc1.[OH-]
→ Nc1c[c-]c(C2CN2)cc1.O: ΔE 9.7 ± 0.8 kcal/mol; Ea = 10.8 ± 0.8 kcal/mol
→ NC1=C[C@H](O)C([C@@H]2CN2)=C[CH-]1: ΔE 13.5 ± 0.8 kcal/mol; Ea = 15.2 ± 0.8 kcal/mol
→ O.[NH-]/C=C/c1ccc(N)cc1: ΔE -31.8 ± 0.8 kcal/mol; Ea = 40.8 ± 0.8 kcal/mol

---

From C#CCC1CN1.[OH-]
→ [CH-]=C(O)CC1CN1: ΔE -6.6 ± 0.5 kcal/mol; Ea = 11.6 ± 0.5 kcal/mol
→ C#CC[C-]1CN1.O: ΔE 10.6 ± 0.5 kcal/mol; Ea = 12.1 ± 0.5 kcal/mol
→ C#CCC1[CH-]N1.O: ΔE 14.0 ± 0.5 kcal/mol; Ea = 14.6 ± 0.5 kcal/mol

---

From CSC1CN1.[OH-]
→ CS[C-]1CN1.O: ΔE 11.2 ± 0.4 kcal/mol; Ea = 12.3 ± 0.4 kcal/mol
→ O.[CH2-]SC1CN1: ΔE 13.4 ± 0.4 kcal/mol; Ea = 16.9 ± 0.4 kcal/mol
→ CSC1[CH-]N1.O: ΔE 20.6 ± 0.4 kcal/mol; Ea = 21.1 ± 0.4 kcal/mol
→ C[S-].N=CCO: ΔE -32.6 ± 0.4 kcal/mol; Ea = 26.4 ± 0.4 kcal/mol
→ C[S-].OC1CN1: ΔE -19.1 ± 0.4 kcal/mol; Ea = 42.8 ± 0.4 kcal/mol
→ CSC([O-])CN: ΔE -33.8 ± 0.4 kcal/mol; Ea = 55.1 ± 0.4 kcal/mol

---

From CC#CC1CN1.C[S-]
→ CS/C(C)=[C-]\C1CN1: ΔE 3.9 ± 0.6 kcal/mol; Ea = 12.2 ± 0.6 kcal/mol
→ C/[C-]=C(\SC)C1CN1: ΔE 5.6 ± 0.6 kcal/mol; Ea = 13.1 ± 0.6 kcal/mol

---

From C=[NH2+].CC(=O)C1CN1
→ C=N.CC(=O)C1C[NH2+]1: ΔE -2.3 ± 0.6 kcal/mol; Ea = 0.5 ± 0.6 kcal/mol

---

From C=[NH2+].O=C(O)CC1CN1
→ NC[NH+]1CC1CC(=O)O: ΔE -30.2 ± 0.6 kcal/mol; Ea = 1.9 ± 0.6 kcal/mol

---

From C=[NH2+].CSC1CN1
→ C=N.CSC1C[NH2+]1: ΔE -0.9 ± 0.5 kcal/mol; Ea = 2.1 ± 0.5 kcal/mol
→ CSC1C[NH+]1CN: ΔE -7.5 ± 0.5 kcal/mol; Ea = 11.6 ± 0.5 kcal/mol

---

From C=[NH2+].OC1CN1
→ C=N.OC1C[NH2+]1: ΔE 1.1 ± 0.4 kcal/mol; Ea = 1.8 ± 0.4 kcal/mol
→ [NH3+]COC1CN1: ΔE -3.3 ± 0.4 kcal/mol; Ea = 35.0 ± 0.4 kcal/mol

---

From C=[NH2+].SC1CN1
→ C=N.SC1C[NH2+]1: ΔE -0.4 ± 0.4 kcal/mol; Ea = 1.2 ± 0.4 kcal/mol
→ NC[NH+]1CC1S: ΔE -7.3 ± 0.4 kcal/mol; Ea = 16.2 ± 0.4 kcal/mol
→ C/[NH+]=C/S.C=N: ΔE -13.0 ± 0.4 kcal/mol; Ea = 46.7 ± 0.4 kcal/mol

---

From C=C(C)C1CN1.C=[NH2+]
→ C=[NH+]C(C)(C)C1CN1: ΔE -33.6 ± 0.6 kcal/mol; Ea = 13.7 ± 0.6 kcal/mol
→ C[NH2+]C/C(C)=C1\CN1: ΔE -18.0 ± 0.6 kcal/mol; Ea = 19.9 ± 0.6 kcal/mol
→ C=C(C)/C=[NH+]/CCN: ΔE -55.2 ± 0.6 kcal/mol; Ea = 22.5 ± 0.6 kcal/mol
→ C=[NH+]C[C@H](C)[C@H]1CN1: ΔE -23.5 ± 0.6 kcal/mol; Ea = 42.7 ± 0.6 kcal/mol

---

From C=[NH2+].ClC1CN1
→ C=N.ClC1C[NH2+]1: ΔE 1.3 ± 0.4 kcal/mol; Ea = 2.0 ± 0.4 kcal/mol